Computed reactions, easiest found (gas phase, electronic energies; reactants and products apart; closed-shell steps only)

C=C1CC1PC.C=CC1C=C1Cl

| product | barrier (kcal/mol) | reaction energy (kcal/mol) |
|---|---|---|
| C=C[C@@H]1[C@H](Cl)[C@H]1CC1=C(PC)C1 | 25.0 ± 0.8 | -41.5 ± 0.8 |
| CPC1=C(C[C@@H](C)[C@@H]2C=C2Cl)C1 | 38.8 ± 0.8 | -16.2 ± 0.8 |
| CP[C@@H]1C=C1C[C@H](C)[C@H]1C=C1Cl | 44.5 ± 0.9 | -11.6 ± 0.8 |
| C=C1C[C@@H]1P(C)CC[C@H]1C=C1Cl | 67.4 ± 0.9 | -27.8 ± 0.8 |

---

CC1=C(C)C(C)(S)C1

| product | barrier (kcal/mol) | reaction energy (kcal/mol) |
|---|---|---|
| C=C(C)/C(C)=C(\C)S | 36.2 ± 0.6 | -2.6 ± 0.6 |
| C=C(C)/C(C)=C(/C)S | 44.2 ± 0.6 | -1.8 ± 0.6 |
| C[C@@H]1C[C@@]2(C)S[C@@]12C | 56.2 ± 0.6 | -1.9 ± 0.6 |
| C=C1CC(C)=C1C.S | 58.2 ± 0.7 | 22.3 ± 0.6 |
| CC(=S)C(C)=C(C)C | 63.4 ± 0.6 | -4.6 ± 0.6 |
| CC1=CC(C)=C1C.S | 70.0 ± 2.1 | 55.7 ± 0.6 |

---

C=C[C@@](C)(Cl)[C@@H](C)CC

| product | barrier (kcal/mol) | reaction energy (kcal/mol) |
|---|---|---|
| CCC(C)/C(C)=C\CCl | 45.5 ± 0.6 | 0.2 ± 0.6 |
| C=CC(=C)C(C)CC.Cl | 50.3 ± 0.6 | 16.5 ± 0.6 |
| C/C=C(/C)Cl.C=CCC | 59.5 ± 0.7 | 21.4 ± 0.6 |
| CC[C@H](C)[C@@]1(Cl)C[C@H]1C | 83.4 ± 2.1 | 5.3 ± 0.6 |
| C[C@@H]1CC[C@@](C)(Cl)[C@H]1C | 99.8 ± 0.6 | -21.2 ± 0.6 |

---

CC(F)CC(=O)C1CCC1

| product | barrier (kcal/mol) | reaction energy (kcal/mol) |
|---|---|---|
| C/C=C/C(=O)C1CCC1.F | 56.0 ± 0.7 | 13.0 ± 0.7 |
| C=C.C=CC(=O)CC(C)F | 58.7 ± 2.1 | 22.1 ± 0.7 |
| C=CC/C=C(\O)CC(C)F | 61.9 ± 2.1 | 5.4 ± 0.7 |
| C=C(C)F.O=CC1CCC1 | 76.4 ± 0.7 | 28.9 ± 0.7 |